Isomers, calculated energies in kcal/mol (electronic energies, gas phase; best shapes found; from a machine-learned potential, ±0.7 kcal/mol)

CC(=O)C1=NC(C)=CCN1  0.0
CC1=C(C)N=C(C=O)NC1  5.2
C[C@@]12C[C@@H]1CNC(C=O)=N2  15.5
CC1=NC(=C=O)NCC1C  28.2

CC[C@@]1(C(N)=O)S[C@@]1(C)N  0.0
C/C=C(\C(=N)O)C(C)(N)S  22.0
C=C/C(=C(\N)O)C(C)(N)S  27.3

CCC#CC(=S)/C(C)=C\F  0.0
C=C(CF)C(=S)C#CCC  1.4
CC=C=C=C(S)/C(C)=C\F  9.7
C/C(=C/F)C(S)=C=C1CC1  22.3
CC=C=C1C(=S)C1(C)CF  23.9

CP(C)COC=O  0.0
CP1COC(O)C1  6.3
CP(CO)CC=O  13.4
CP1(C)(C=O)CO1  43.4

C=C(C)CC#CF  0.0
C/C=C/CC#CF  1.1
F/C=C1\CC12CC2  3.9
FC#CCC1CC1  8.6

COC[C@@H]1CP(Br)[C@H]1F  0.0
COC[C@@H]1C[C@@]1(F)PBr  17.2
COC[C@@H]1CP[C@@]1(F)Br  22.2
COC[C@@H]1P(C)[C@@]1(F)Br  26.0